[1,5] hydrogen shift, calculated barrier and reaction energy (gas phase, no zero-point energy; closed-shell steps only; ±0.6 kcal/mol)

barrier, reaction energy in kcal/mol
- N=CC1=CCCSC1=C=O → N/C=C1\C=CCSC1=C=O: 89, +5
- FC1=C(S)CN=C1 → Fc1c[nH]cc1S: 38, -9
- C=C/C(N)=C(/C(C)=O)C(N)=O → C=CC(=N)/C(C(N)=O)=C(/C)O: 8, +7
- C/C=C(/CC)C(=S)C(C)Cl → C=C/C(CC)=C(\S)C(C)Cl: 28, 0
- C/N=N\C(F)=S → C=N/N=C(/F)S: 25, -15
- FC1=C(S)CN=C1 → FC1=CNCC1=S: 83, 0